Loss of hydrogen cyanide, calculated reaction energy (gas phase, no zero-point energy; products apart; closed-shell steps only; machine-learned potential, ±0.6 kcal/mol)

reaction energy in kcal/mol
N=C/N=C(\N)OC=N | C#N.N=CNC(N)=O | -4
C/C=C/C(=N)C=N | C#N.CCC=C=N | 21
CC(=O)C(=O)C(C=N)OC[SiH3] | C#N.CC(=O)/C(O)=C/OC[SiH3] | 9
CSC(=C=C=O)C=N | C#N.CSC#CC=O | 14
C=C(Cl)C(C)(O)C=N | C#N.C/C(O)=C(\C)Cl | 3
CCC(C)(C=N)CSC | C#N.CCC(C)CSC | 10